Easiest reactions found, calculated (gas phase, electronic energies; relative to the pair in contact; products in contact; closed-shell steps only)

Start: C#CCCC(=O)O.[Cl-]

| product | barrier (eV) | reaction energy (eV) | kind |
|---|---|---|---|
| C#CCC.O=C=O.[Cl-] | 2.31 ± 0.02 | 0.20 ± 0.03 | loss of carbon dioxide |
| C=C=CCC(=O)[O-].Cl | 2.61 ± 0.02 | 1.29 ± 0.02 |  |
| C#CCCCl.O=[C-]O | 3.56 ± 0.02 | 3.15 ± 0.03 | substitution at carbon |
| C#CCCC(=O)Cl.[OH-] | 3.72 ± 0.03 | 3.11 ± 0.02 | substitution at carbon |
| C=C=C.O=C([O-])CCl | 4.26 ± 0.09 | 1.58 ± 0.02 |  |

Start: O=C(O)CCO.[Cl-]

| product | barrier (eV) | reaction energy (eV) | kind |
|---|---|---|---|
| CCO.O=C=O.[Cl-] | 2.37 ± 0.02 | 0.29 ± 0.02 | loss of carbon dioxide |
| O=[C-]O.OCCCl | 3.31 ± 0.02 | 2.75 ± 0.02 | substitution at carbon |
| [O-]C(O)(O)CCCl | 4.08 ± 0.02 | 1.69 ± 0.02 |  |

Start: O=C(O)CO.[Cl-]

| product | barrier (eV) | reaction energy (eV) | kind |
|---|---|---|---|
| O.[O-]/C(O)=C/Cl | 3.89 ± 0.02 | 1.52 ± 0.02 |  |